[4+2] cycloaddition, calculated barrier and reaction energy (gas phase, electronic energies; relative to separate molecules; from a machine-learned potential)

barrier, reaction energy in kcal/mol
C#N.CS(=O)/C=C/C=O → C[S+]1[CH-]C(C=O)N=CO1: 44.4 ± 0.6, +15.9 ± 0.6
C=COC.O=C/C=C\S → CO[C@H]1C[C@@H](S)C=CO1: 25.1 ± 0.6, -28.9 ± 0.6
C1=CCC=C1.COC(=O)/C=C/C=O → COC(=O)[C@H]1[C@H](C=O)[C@@H]2C=C[C@H]1C2: 9.1 ± 0.5, -27.6 ± 0.5
C1=CCC=C1.O=C/C=C\c1cccs1 → O=C[C@H]1C=C2SC=C[C@@H]2[C@H]2C=CC[C@@H]12: 29.3 ± 1.0, -17.8 ± 1.0
C=CC=C.N#C/C=C\C=O → N#C/C=C\C1CC=CCO1: 23.8 ± 0.7, -25.4 ± 0.7
C=COC.CS(=O)/C=C/C=O → COC1CC(S(C)=O)C=CO1: 19.5 ± 0.8, -34.8 ± 0.8
C/C=C/C=O.C1=CCC=C1 → C/C=C/[C@H]1O[C@H]2C=C[C@@H]1C2: 23.6 ± 0.4, -5.7 ± 0.4
CN(C)/C=C/C=O.c1ccoc1 → CN(C)[C@H]1C=CO[C@H]2OC=C[C@H]21: 36.3 ± 0.9, +2.7 ± 0.8
C=COC.O=C/C=C/[SiH3] → CO[C@H]1C[C@@H]([SiH3])C=CO1: 23.9 ± 0.7, -29.7 ± 0.6
C#N.O=C/C=C\OC(F)(F)F → FC(F)(F)OC1C=COC=N1: 30.8 ± 0.8, -19.9 ± 0.8
C1=CCC=C1.NCc1ccc(N)cc1 → NCC1=C[C@H]2C(N)=C[C@@H]1[C@@H]1CC=C[C@@H]12: 31.1 ± 1.0, +0.8 ± 1.0
C=CC=O.c1cc[nH]c1 → C1=CO[C@H]2C=CN[C@H]2C1: 27.9 ± 0.6, -1.8 ± 0.6
C=CCCN.c1c[nH]cn1 → NCC[C@H]1C[C@H]2C=N[C@@H]1N2: 30.9 ± 0.7, -5.3 ± 0.7
C=CC=C.C[Si](C)(C)/C=C/C=O → C[Si](C)(C)[C@H]1CC=CC[C@@H]1C=O: 18.0 ± 0.8, -38.7 ± 0.8
C=C/C=C\OC.NCC=O → CO[C@H]1C=CC[C@H](CN)O1: 23.2 ± 0.7, -30.9 ± 0.7